Computed reactions, easiest found (gas phase, electronic energies; reactants and products apart; machine-learned potential)

BC(O)=C=NC.NP/N=C\F
- BC(=O)/C(=N\C)C(F)NPN: activation energy 126 ± 3 kJ/mol, ΔE = -101 ± 3 kJ/mol
- B/C(O)=C(\N=C)N(CF)PN: activation energy 154 ± 4 kJ/mol, ΔE = -95 ± 3 kJ/mol

* * *

COC(C)(CO)C(C)([SiH3])[SiH3]
- C/C([SiH3])=C(\C)CO.CO[SiH3]: activation energy 129 ± 3 kJ/mol, ΔE = -23 ± 3 kJ/mol
- COC(C)(C)C(C)([SiH3])[SiH2]O: activation energy 317 ± 3 kJ/mol, ΔE = -185 ± 3 kJ/mol
- COCC(C)(O)C(C)([SiH3])[SiH3]: activation energy 366 ± 3 kJ/mol, ΔE = -12 ± 3 kJ/mol
- C[SiH2][C@](C)([SiH3])[C@@](C)(O)CO: activation energy 400 ± 9 kJ/mol, ΔE = -93 ± 3 kJ/mol